Lowest calculated barriers found (electronic energies, gas phase; products apart; closed-shell steps only; from a machine-learned potential)

Reactant: C[C@]1(Cl)[C@H](F)N1C[SiH3]
Product: CC(F)(Cl)/C=N/C[SiH3]
Barrier: 52 ± 1 kcal/mol
Reaction energy: -17 ± 1 kcal/mol

Reactant: C[C@]1(Cl)[C@H](F)N1C[SiH3]
Product: CC(Cl)(CF)/N=C/[SiH3]
Barrier: 58 ± 1 kcal/mol
Reaction energy: -14 ± 1 kcal/mol

Reactant: C[C@]1(Cl)[C@H](F)N1C[SiH3]
Product: C=C(Cl)C(F)NC[SiH3]
Barrier: 59 ± 1 kcal/mol
Reaction energy: -10 ± 1 kcal/mol

Reactant: C[C@]1(Cl)[C@H](F)N1C[SiH3]
Product: C=N[C@@H](F)[C@@](C)([SiH3])Cl
Barrier: 59 ± 2 kcal/mol
Reaction energy: -16 ± 1 kcal/mol

Reactant: C[C@]1(Cl)[C@H](F)N1C[SiH3]
Product: CC(Cl)(CF)N1C[SiH2]1
Barrier: 67 ± 2 kcal/mol
Reaction energy: -14 ± 1 kcal/mol

---

Reactant: C[C@H]1CC[C@@H](C)O[C@@H]1C
Product: C/C=C(\C)CCC(C)O
Barrier: 81 ± 1 kcal/mol
Reaction energy: 13 ± 1 kcal/mol

Reactant: C[C@H]1CC[C@@H](C)O[C@@H]1C
Product: CCC(C)CCC(C)=O
Barrier: 94 ± 2 kcal/mol
Reaction energy: 0 ± 1 kcal/mol

---

Reactant: OC[Si@]1(S)C[C@H]1C=S
Product: OC[Si](=S)C/C=C/S
Barrier: 14 ± 1 kcal/mol
Reaction energy: -11 ± 1 kcal/mol

Reactant: OC[Si@]1(S)C[C@H]1C=S
Product: CC(C=S)[Si](=S)CO
Barrier: 42 ± 1 kcal/mol
Reaction energy: -12 ± 1 kcal/mol

Reactant: OC[Si@]1(S)C[C@H]1C=S
Product: C[C@@H](C=S)[Si@]1(S)CO1
Barrier: 44 ± 1 kcal/mol
Reaction energy: -20 ± 1 kcal/mol

Reactant: OC[Si@]1(S)C[C@H]1C=S
Product: OC[Si]1(S)C/C1=C/S
Barrier: 54 ± 1 kcal/mol
Reaction energy: 12 ± 1 kcal/mol

---

Reactant: C=C[C@H](F)[Si@@](N)(F)N(C)Br
Product: C=C[C@H](F)N(C)[Si@@](N)(F)Br
Barrier: 47 ± 1 kcal/mol
Reaction energy: -56 ± 1 kcal/mol

Reactant: C=C[C@H](F)[Si@@](N)(F)N(C)Br
Product: C/C=C\F.CN(Br)[Si](=N)F
Barrier: 58 ± 1 kcal/mol
Reaction energy: 51 ± 1 kcal/mol

Reactant: C=C[C@H](F)[Si@@](N)(F)N(C)Br
Product: CN(Br)[Si@](N)(F)[C@@H]1C[C@H]1F
Barrier: 66 ± 2 kcal/mol
Reaction energy: 1 ± 1 kcal/mol

Reactant: C=C[C@H](F)[Si@@](N)(F)N(C)Br
Product: CN(Br)[Si@@]1(F)NCC[C@@H]1F
Barrier: 85 ± 1 kcal/mol
Reaction energy: -7 ± 1 kcal/mol

---

Reactant: C[C@H]1NO[C@@H](C)N1C=O
Product: CC(=N)N(C=O)C(C)O
Barrier: 61 ± 2 kcal/mol
Reaction energy: -38 ± 1 kcal/mol

Reactant: C[C@H]1NO[C@@H](C)N1C=O
Product: CC1=[N+](C=O)C(C)[N-]O1.[H][H]
Barrier: 74 ± 1 kcal/mol
Reaction energy: 60 ± 1 kcal/mol

---

Reactant: CON(C)/C(Br)=N/OC(C)N
Product: CC=N.CON(C)/C(Br)=N/O
Barrier: 50 ± 1 kcal/mol
Reaction energy: 20 ± 1 kcal/mol

Reactant: CON(C)/C(Br)=N/OC(C)N
Product: CC=N.CON(C)C(Br)N=O
Barrier: 56 ± 1 kcal/mol
Reaction energy: 39 ± 1 kcal/mol

Reactant: CON(C)/C(Br)=N/OC(C)N
Product: C=CN.CON(C)C(Br)N=O
Barrier: 57 ± 1 kcal/mol
Reaction energy: 42 ± 1 kcal/mol

Reactant: CON(C)/C(Br)=N/OC(C)N
Product: C=N/C(Br)=N/OC(C)N.CO
Barrier: 66 ± 1 kcal/mol
Reaction energy: -15 ± 1 kcal/mol

---

Reactant: O=C1[C@H]2C(F)=N[C@@H]12
Product: O=C1C=NC(F)=C1
Barrier: 11 ± 2 kcal/mol
Reaction energy: -46 ± 1 kcal/mol

Reactant: O=C1[C@H]2C(F)=N[C@@H]12
Product: O=C=C1CN=C1F
Barrier: 54 ± 1 kcal/mol
Reaction energy: -25 ± 1 kcal/mol

---

Reactant: CC1(F)C=NOCO1
Product: C=C1C=NOCO1.F
Barrier: 53 ± 1 kcal/mol
Reaction energy: 17 ± 1 kcal/mol

Reactant: CC1(F)C=NOCO1
Product: CC(F)(C=N)OC=O
Barrier: 56 ± 2 kcal/mol
Reaction energy: -34 ± 1 kcal/mol

Reactant: CC1(F)C=NOCO1
Product: C/C(F)=C/N=O.C=O
Barrier: 57 ± 1 kcal/mol
Reaction energy: 46 ± 1 kcal/mol

Reactant: CC1(F)C=NOCO1
Product: CC(=O)/C=N\OCF
Barrier: 68 ± 1 kcal/mol
Reaction energy: 6 ± 1 kcal/mol

Reactant: CC1(F)C=NOCO1
Product: [CH]OC(C)(F)/C=N\O
Barrier: 90 ± 1 kcal/mol
Reaction energy: 72 ± 1 kcal/mol